[1,3] hydrogen shift, calculated (gas phase, electronic energies; closed-shell steps only)

(reaction energy, barrier; kJ/mol)
C/N=C/N=C(/O)S>>C/N=C/NC(=O)S  -54 ± 2  147 ± 2
CCSC(P)=C=C=O>>CCSC(=P)C=C=O  -47 ± 2  163 ± 2
C[C@@H](S)S/C(=C\O)[C@@H](C)N>>CC([S-])[SH+]/C(=C\O)C(C)N  146 ± 3  163 ± 3
NC(=O)n1ccc(=O)cc1>>N=C(O)n1ccc(=O)cc1  66 ± 3  201 ± 3
O=CN(CS)Cc1ccc(F)cc1>>O=C[NH+](C[S-])Cc1ccc(F)cc1  174 ± 4  202 ± 4
NC(=O)CN(C=O)CCl>>N=C(O)CN(C=O)CCl  59 ± 3  205 ± 3
CN(C)CN(C=O)CC(N)=O>>CN(C)CN(C=O)CC(=N)O  67 ± 3  208 ± 3
N#CCCN(C=O)CC(N)=O>>N#CCCN(C=O)CC(=N)O  69 ± 3  209 ± 3
CC1CC(N)=NOC1=S>>CC1CC(=N)NOC1=S  28 ± 3  211 ± 3
CC(=O)/C=C(/[O-])CC(F)(F)F>>C/C([O-])=C/C(O)=C/C(F)(F)F  25 ± 3  215 ± 3
CC(=O)NCN(C=O)CCN>>C/C(O)=N\CN(C=O)CCN  66 ± 3  219 ± 3
CC(=O)OCN(C=O)CS>>CC(=O)OC[NH+](C=O)C[S-]  218 ± 3  223 ± 3
C=C(N)OC(C)CCC>>CCCC(C)OC(C)=N  -54 ± 3  242 ± 3
C#CCn1ccc(=O)cc1>>C#CCN1C=C=C(O)C=C1  173 ± 3  257 ± 3
O=c1ccn(C(F)F)cc1>>OC1=C=CN(C(F)F)C=C1  179 ± 3  261 ± 3
N#Cn1ccc(=O)cc1>>N#CN1C=C=C(O)C=C1  186 ± 3  264 ± 3
C/N=C(\C)CC(OC)OC>>CN/C(C)=C/C(OC)OC  17 ± 3  266 ± 3
O=CCN(C=O)CCC(=O)O>>O=CN(/C=C/O)CCC(=O)O  31 ± 3  291 ± 3
CC(=O)Cn1ccc(=O)cc1>>C=C(O)Cn1ccc(=O)cc1  39 ± 3  291 ± 3
O=C1NC1CO>>OCC1N=C1O  34 ± 2  301 ± 2
CC(=O)CCN(C=O)CC(C)C>>C/C(O)=C/CN(C=O)CC(C)C  18 ± 4  308 ± 4
CO[SiH]1C(=O)C=C1C>>CO[SiH]1C(C)=C=C1O  235 ± 2  319 ± 2
CC(C=O)CC(=O)C=N>>CC(C=O)/C=C(\O)C=N  9 ± 3  321 ± 3